Isomers by computed energy, kcal/mol (electronic energies, gas phase; best shapes found; machine-learned potential)

isomer,energy
C=C/N=C1/CCC=N1,0.0
C=C=NC1=NCCC1,11.5 ± 0.6
[C]1CN2CCCC2=N1,38.9 ± 0.6
C#CN=C=NCCC,39.4 ± 0.6
CC#[N+]C1=CCC[N-]1,61.5 ± 2.1

isomer,energy
CC(C)(C)C1C=CC(=[NH2+])O1,0.0
CC(C)(C)C1C=[O+]C(=N)C1,39.1 ± 0.7
C[C+](C)CC1CC=C(N)O1,48.5 ± 0.7

isomer,energy
C=C(C)/C=C(/C=O)CC=O,0.0
C=C1CC(O)=C2CCOC12,3.9 ± 0.5
CC(C)=CC(=C=O)CC=O,4.7 ± 0.5
C=C(C)C1OCCC1=C=O,9.2 ± 0.5

isomer,energy
N#C/C(F)=C1\OCC1C(=O)O,0.0
C=CC(=O)C(F)=C=NC(=O)O,8.7 ± 0.8
O=C(O)/N=C/C(F)=C1/C=CO1,21.4 ± 0.8
O=C(O)N=C=C(F)C1=CCO1,36.8 ± 0.8
O=C(O)/N=C1/C(F)=C2OCC21,49.0 ± 0.8

isomer,energy
C[C@H](C#N)O[C@H](N)C#N,0.0
C[C@H]1O[C@]12N=N/C2=C\N,61.3 ± 0.6
CC1O/C1=N/N=C=CN,74.3 ± 0.6
C[C@H]1O[C@]12N=[NH+][C-]2C=N,82.5 ± 0.6

isomer,energy
CC1(F)N=C(COO)CCO1,0.0
C[C@]1(F)N[C@]2(CCO1)COO2,7.8 ± 0.8
C/C(F)=N/C(CC=O)COO,11.8 ± 0.8
C/C(F)=N/C(=C\CO)COO,21.9 ± 0.8

isomer,energy
C[C@]1(Br)C(=O)C[C@H]1S,0.0
CC(Br)/C(O)=C\C=S,0.8 ± 0.6
C[C@@H](Br)[C@H](S)C=C=O,1.7 ± 0.6
C/C(Br)=C(O)/C=C/S,6.1 ± 0.6
C[C@]1(Br)C(O)=C[C@H]1S,11.6 ± 0.6
C[C@]1(Br)[C@H](O)[C@H]2S[C@H]21,14.4 ± 0.6
C[C@]1(Br)C(=[OH+])C[C@H]1[S-],56.2 ± 2.1

isomer,energy
CC(C#N)/C(O)=N\C=O,0.0
C/C(C#N)=C(O)/N=C\O,6.9 ± 0.6
CC(=C=N)/C(O)=N\C=O,20.1 ± 0.6
C/C(C#N)=C([O-])/[NH+]=C\O,28.6 ± 0.6

isomer,energy
C=C1C=CCN=C1C,0.0
CC1=C2CC2CC=N1,36.4 ± 0.6
CC1=C=CCCC=N1,38.5 ± 0.6
CC1=C=CC=CCN1,39.1 ± 0.6
C=CC=C=C(C)N=C,42.1 ± 0.6
CC1=NCCC2C=C12,47.9 ± 0.6
CC1=C2C=C2CCN1,67.0 ± 0.6

isomer,energy
C=C(C=O)/C(N)=C\C,0.0
CCC(=N)C1=COC1,20.7 ± 0.6
C/C=C(/N)C1=COC1,25.1 ± 0.6
C=CC(N)=C1COC1,25.4 ± 0.6
C[C@H]1C(N)=C2CO[C@H]21,55.0 ± 0.6